[1,6] hydrogen shift: 5 computed examples (gas phase, no zero-point energy; closed-shell steps only; machine-learned potential)

(barrier, reaction energy; kJ/mol)
N=C(S)C/C(S)=C(/O)S | [NH2+]=C(S)C/C(S)=C(/O)[S-] | 102 ± 3 | 23 ± 3
C=NC(F)=C=C(CN)OC | C[N-]C(F)=C=C(C=[NH2+])OC | 208 ± 3 | 64 ± 3
C=C(Cl)N(C)/C(O[SiH3])=C(/C)F | C=C(F)/C(O[SiH3])=[N+](/C)[C-](C)Cl | 230 ± 3 | 127 ± 4
C/C(=C/C=C=O)CO | CC(/C=C\[C]O)=C\O | 240 ± 1 | 203 ± 1
CC(=O)C(/C=C/[O-])CC=O | CC(=O)C(C=C=O)C[CH-]O | 259 ± 9 | 239 ± 9